Easiest reactions found, calculated (electronic energies, gas phase; products apart; from a machine-learned potential)

**CCNCN(C)BC=O**

| product | barrier (kJ/mol) | reaction energy (kJ/mol) |
|---|---|---|
| CCN1CN(C)BC1O | 126 ± 3 | -38 ± 3 |
| CCN/C=[N+](/C)[BH-]1CO1 | 224 ± 3 | 17 ± 3 |
| C.C=NCN(C)BC=O | 379 ± 9 | 81 ± 3 |